Computed reactions, easiest found (gas phase, no zero-point energy; ±0.5 kcal/mol)

{"reactant": "C[C@@H]1C[C@@H](F)[C@@H](O)N1C", "reactions_kcal_mol": [{"product": "CN[C@H](C)C[C@@H](F)C=O", "reaction_energy": 12.9, "barrier": 41.1}]}

---

{"reactant": "CC[C@@]1(C)CO[C@H]2O[C@@]2(O)O1", "reactions_kcal_mol": [{"product": "CC[C@@]1(C)CO[C@@H](O)C(=O)O1", "reaction_energy": -25.5, "barrier": 17.2}, {"product": "CC[C@@]1(C)COC(=O)[C@@H](O)O1", "reaction_energy": -24.5, "barrier": 38.0}, {"product": "CC[C@](C)(O)CO[C@H]1OC1=O", "reaction_energy": 7.0, "barrier": 45.8}, {"product": "CCC1(C)CO[C]C(O)(O)O1", "reaction_energy": 36.1, "barrier": 57.0}, {"product": "C/C=C(\\C)COC1OC1(O)O", "reaction_energy": 11.2, "barrier": 62.0}]}